Easiest reactions found, calculated (gas phase, no zero-point energy; products apart; closed-shell steps only)

Start: CC1OCCC1=C=S

| product | barrier (kcal/mol) | reaction energy (kcal/mol) | kind |
|---|---|---|---|
| C/C=C(/C=S)CC=O | 70 ± 2 | -7 ± 1 |  |
| CC(=S)C1=COCC1 | 75 ± 1 | -13 ± 1 | [1,3] shift of a group |
| C=CC(=C=S)C(C)O | 82 ± 1 | 7 ± 1 |  |

Start: CN(N)/C=C1\CC1O

| product | barrier (kcal/mol) | reaction energy (kcal/mol) | kind |
|---|---|---|---|
| CN(N)/C=C\CC=O | 58 ± 1 | -26 ± 1 |  |

Start: CC=C=C(N=O)C(N)Cl

| product | barrier (kcal/mol) | reaction energy (kcal/mol) | kind |
|---|---|---|---|
| CC=C=C(C=N)N=O.Cl | 23 ± 1 | 17 ± 1 | loss of hydrogen chloride |
| C=CC1=C(C(N)Cl)N1O | 53 ± 1 | 20 ± 1 |  |
| CCC#CN=O.N=CCl | 61 ± 1 | 32 ± 1 |  |

Start: C[C@@H]1[C@](C)(N)ON2C[C@@]12C

| product | barrier (kcal/mol) | reaction energy (kcal/mol) | kind |
|---|---|---|---|
| C=N/C(C)=C/C.CC(N)=O | 46 ± 1 | -30 ± 1 |  |
| CC(=N)[C@@H](C)[C@]1(C)CN1O | 56 ± 1 | 11 ± 1 |  |
| C[C@H]([C@](C)(N)O)[C@]1(C)C=N1 | 65 ± 1 | -10 ± 1 |  |
| CC1=C(C)C2(C)CN2O1.N | 102 ± 1 | 15 ± 1 | loss of ammonia |

Start: CCN1C=C(F)C1F

| product | barrier (kcal/mol) | reaction energy (kcal/mol) | kind |
|---|---|---|---|
| CC/N=C/C(F)=C/F | 26 ± 1 | -16 ± 1 | ring opening |
| CC/N=C/C(F)=C\F | 34 ± 1 | -16 ± 1 | ring opening |
| C=C.F[C@H]1C=N[C@@H]1F | 50 ± 1 | 12 ± 1 | loss of ethylene |
| CC.FC1=C(F)N=C1 | 82 ± 2 | 49 ± 1 | loss of ethane |

Start: O=c1ncoo1

| product | barrier (kcal/mol) | reaction energy (kcal/mol) | kind |
|---|---|---|---|
| O=CN1OC1=O | 38 ± 2 | 7 ± 1 | [3,3] sigmatropic shift |
| N=C=O.O=C=O | 39 ± 2 | -80 ± 1 | loss of carbon dioxide |
| O=CN=C1OO1 | 40 ± 1 | 38 ± 1 | [1,5] shift of a group |